Calculated reaction path (gas phase, no zero-point energy; ±0.5 kcal/mol)

C=C=C(C)C(P)Cl → C=C[C@]1(C)P[C@@H]1Cl

Reactant (Å):
C 0.654 0.751 2.152
C 0.450 0.442 0.899
C 0.265 0.153 -0.365
C 1.199 0.643 -1.440
C -0.892 -0.693 -0.824
P -2.255 -1.119 0.360
Cl -0.260 -2.274 -1.442
H 1.257 0.117 2.790
H 0.223 1.643 2.586
H 2.006 1.233 -1.013
H 0.656 1.260 -2.157
H 1.624 -0.200 -1.982
H -1.348 -0.227 -1.697
H -1.411 -1.533 1.411
H -2.406 0.189 0.878

Transition state (Å), 33.4 kcal/mol above it:
C 0.751 0.693 2.051
C 0.140 0.006 1.038
C 0.134 -0.007 -0.313
C 1.171 0.625 -1.185
C -0.996 -0.764 -0.933
P -2.184 -1.309 0.377
Cl -0.371 -2.206 -1.823
H 1.061 0.186 2.954
H 0.800 1.773 2.043
H 1.961 1.074 -0.590
H 0.716 1.404 -1.801
H 1.606 -0.112 -1.860
H -1.508 -0.162 -1.684
H -0.767 -0.800 1.365
H -2.752 -0.017 0.517

Product (Å), at -13.9 kcal/mol:
C 1.653 -0.014 1.496
C 0.600 -0.640 0.970
C -0.306 -0.057 -0.045
C 0.012 1.340 -0.520
C -0.893 -0.977 -1.071
P -2.115 -0.535 0.242
Cl -0.345 -2.643 -1.198
H 2.262 -0.506 2.240
H 1.936 0.988 1.208
H -0.034 2.050 0.305
H -0.696 1.658 -1.282
H 1.016 1.373 -0.947
H -1.042 -0.554 -2.054
H 0.369 -1.648 1.295
H -2.658 0.552 -0.483

Bond lengths, start to saddle to product (Å; atoms in order): P6–H14 1.41, 1.80, 2.92; C2–H14 2.76, 1.26, 1.08; C3–P6 2.91, 2.75, 1.89